Computed barriers and reaction energies (gas phase, electronic energies; relative to separate molecules; products apart, ions in contact; from a machine-learned potential)

reactant: C[C:1]#C[NH:2][CH2:3][CH:4](C)F
product: C[C:4](F)=[CH2:3].C[CH:1]=C=[NH:2]
bonds: broken N2–C3, C4–H5; formed C1–H5
barrier: 55 ± 1 kcal/mol
reaction energy: 7 ± 1 kcal/mol

reactant: CC#CNC[CH:1]([CH3:2])[F:3]
product: CC#CNC[CH:1]=[CH2:2].[FH:3]
bonds: broken C1–F3, C2–H4; formed F3–H4
barrier: 59 ± 1 kcal/mol
reaction energy: 18 ± 1 kcal/mol

reactant: CC#CN[CH2:1][CH:2](C)[F:3]
product: CC#CN/[CH:1]=[CH:2]\C.[FH:3]
bonds: broken C1–H4, C2–F3; formed F3–H4
barrier: 65 ± 1 kcal/mol
reaction energy: 13 ± 1 kcal/mol

reactant: C[C:1]#CNCC(F)[CH3:2]
product: C[C@H:1]1[C]NC[C@H](F)[CH2:2]1
bonds: broken C2–H3; formed C1–C2, C1–H3
barrier: 67 ± 1 kcal/mol
reaction energy: 0 ± 1 kcal/mol


reactant: C/[N:2]=C/C=[CH2:1].OCC1CS[CH2:3]1
product: C[NH:2]/C=C\[CH2:1][C@@H:3]1SC[C@@H]1CO
bonds: broken C3–H4; formed C1–C3, N2–H4
barrier: 47 ± 1 kcal/mol
reaction energy: -20 ± 1 kcal/mol

reactant: C/[N:2]=C/C=[CH2:1].OC[CH:3]1CSC1
product: C[NH:2]/C=C\[CH2:1][C:3]1(CO)CSC1
bonds: broken C3–H4; formed C1–C3, N2–H4
barrier: 50 ± 1 kcal/mol
reaction energy: -22 ± 1 kcal/mol


reactant: S=C(N=[S:2])C(CCCl)[NH2:1]
product: [S-]C1=N[S:2][NH2+:1]C1CCCl
bonds: formed N1–S2
barrier: 6 ± 2 kcal/mol
reaction energy: 0 ± 2 kcal/mol

reactant: N[CH:1](CCCl)[C:2](=S)N=S
product: S=[C:2]=N[S-].[NH2+]=[CH:1]CCCl
bonds: broken C1–C2
barrier: 12 ± 2 kcal/mol
reaction energy: -6 ± 2 kcal/mol

reactant: N[CH:1](CCCl)C(N=[S:3])=[S:2]
product: N[C:1]1(CCCl)/C(=N\[SH:3])[S:2]1
bonds: broken C1–H4; formed C1–S2, S3–H4
barrier: 23 ± 2 kcal/mol
reaction energy: -10 ± 2 kcal/mol

reactant: N[CH:1](CCCl)C(N=S)=[S:2]
product: N/[C:1](CCCl)=C(\N=S)[SH:2]
bonds: broken C1–H3; formed S2–H3
barrier: 37 ± 2 kcal/mol
reaction energy: -18 ± 2 kcal/mol


reactant: O=[C:1]([O:2][Br:3])[P:4]1C=C1
product: C1=[P:4]([Br:3])=C1.O=[C:1]=[O:2]
bonds: broken C1–P4, O2–Br3; formed Br3–P4
barrier: 31 ± 2 kcal/mol
reaction energy: -67 ± 1 kcal/mol

reactant: BrOC(=[O:1])[P:2]1C=[CH:3]1
product: BrOc1[o:1][cH:3]c[p:2]1
bonds: broken P2–C3; formed O1–C3
barrier: 48 ± 2 kcal/mol
reaction energy: -18 ± 1 kcal/mol